Calculated reactions (gas phase, no zero-point energy; closed-shell steps only)

From C=C(O)OC1=CC1

| product | barrier (kJ/mol) | kind |
|---|---|---|
| C=C=O.O=C1CC1 | 125 ± 1 | loss of ketene |
| C#CCCC(=O)O | 162 ± 1 |  |
| C=C=O.OC1=CC1 | 201 ± 1 | loss of ketene |
| CC(=O)OC1=CC1 | 215 ± 1 | [1,3] hydrogen shift |
| O=C(O)CC1=CC1 | 221 ± 1 | [1,3] shift of a group |

From C=NC(C)/C(C)=C\C

| product | barrier (kJ/mol) | kind |
|---|---|---|
| C[C@H]1CN2[C@@H](C)[C@]12C | 251 ± 9 |  |
| C=C1[C@H](C)CN[C@H]1C | 263 ± 9 |  |
| C/C=C1/CCNC1C | 403 ± 2 |  |